Isomers, calculated energies in kcal/mol (gas phase, electronic energies; best shapes found)

C=C1CCC(C)C1=C=S < C#CC(=C=S)C(C)CC < C#C[C@@]1(C=S)C[C@@H]1CC
0.0, 31.6 ± 0.6, 37.7 ± 0.6

---

NC(=O)[C@@H]1CC[C@H]1C(=O)Br < N=C(O)[C@@H]1CC[C@H]1C(=O)Br < NC(=O)C1CC/C1=C(/O)Br < O=C1N[C@@](O)(Br)[C@@H]2CC[C@@H]12 < NC1=C2CC[C@H]2[C@](O)(Br)O1 < N=C1O[C@@](O)(Br)[C@@H]2CC[C@@H]12
0.0, 13.0 ± 0.7, 16.6 ± 0.7, 30.0 ± 0.7, 43.0 ± 0.7, 44.7 ± 0.7

---

O=P(O)(O)OCC(O)F < OP1(O)(O)OCC(F)O1 < O[C@@H](F)[C@@H]1OP1(O)(O)O
0.0, 6.8 ± 0.6, 47.9 ± 0.6

---

CCC(CO)OP(=O)(O)O < CCC1COP(O)(O)(O)O1 < OCC1CCP(O)(O)(O)O1
0.0, 9.5 ± 0.7, 31.9 ± 0.7

---

C=C1OC(Cl)CC1=O < C=C1CC(=O)C(Cl)O1 < CC1=COC=C(Cl)O1 < C=C1O[C@@H](Cl)[C@H]2O[C@@H]12 < C=C(Cl)[C@@H]1O[C@@H]1C=O < C#C[C@@H]1O[C@@H]1[C@@H](O)Cl < Cl[C@@H]1OC2=C[C@@H]1OC2
0.0, 3.7 ± 0.6, 25.4 ± 0.6, 29.1 ± 0.6, 32.4 ± 0.6, 53.6 ± 0.6, 93.9 ± 2.1

---

CCc1ncoc1C < C/C=C(\C=N)C(C)=O < C=CC1=C(C)OCN1 < CC=C=C(C)OC=N
0.0, 18.3 ± 0.6, 26.9 ± 0.6, 46.8 ± 0.6